Computed activation energies (electronic energies, gas phase; closed-shell steps only)

# CCC1CC(CN)=CO1

| product | barrier (kJ/mol) | kind |
|---|---|---|
| CCC/C=C(\C=O)CN | 286 ± 3 |  |
| C/C=C/CC(C=O)CN | 295 ± 3 |  |
| CCC1C=C(CN)[CH-][OH+]1 | 352 ± 3 | hydrogen shift |
| C=N.CCC1CC=CO1 | 424 ± 9 |  |